Isomers by computed energy, kcal/mol (electronic energies, gas phase; best shapes found)

C=C1C=C(OC)CO1 < COC1=CC=COC1 < C=C/C=C(\C=O)OC < COC1=CO[C@@H]2C[C@H]12 < COC(C=O)C1C=C1 < CO[C@H]1[C]O[C@@H]2C[C@H]12
0.0, 3.9 ± 0.3, 5.6 ± 0.3, 20.1 ± 0.3, 46.9 ± 0.3, 63.2 ± 0.3

---

PCC1=CCCCN1 < PC/C=C1/CCCN1 < NCCCC#CCP < C=C=C(P)CCCN
0.0, 3.5 ± 0.6, 32.2 ± 0.6, 33.1 ± 0.6

---

C/C=N\C(C)/C=C\F < C=C[C@@H]1N[C@H](C)[C@@H]1F < C=C[C@H](F)[C@H]1N[C@@H]1C < C[C@@H]1[C@H](F)[C@@H]2[C@@H](C)N21
0.0, 7.1 ± 0.6, 9.1 ± 0.6, 13.1 ± 0.6

---

C=C(N)C(C)(O)CC(=N)N < C[C@]1(N)N[C@@H]2C[C@@]1(C)ON2 < C[C@@]12C[C@@H](NC[C@H]1N)NO2 < CC(=N)[C@@]1(C)C[C@@H](N)NO1 < C=C(N)[C@@]1(C)C[C@@H](N)NO1 < C/C(N)=C(/C)CC(N)N=O
0.0, 32.1 ± 0.7, 33.1 ± 0.7, 36.7 ± 0.7, 39.5 ± 0.7, 54.1 ± 0.7

---

CC1=CC[SiH2]C1O < C/C(=C\O)C1C[SiH2]1 < C[C@@]1(CO)[C@@H]2C[Si@@H]21
0.0, 27.5 ± 0.5, 28.2 ± 0.5

---

C/N=S1/CC(C)=NS1 < C=C(C)/[N+](=N/C)S[S-] < C=C(C)N([S-])[N+](C)=S < C=C(C)N1SSN1C
0.0, 14.9 ± 0.6, 23.1 ± 0.6, 32.3 ± 0.6